Calculated reactions (gas phase, electronic energies; relative to the pair in contact; closed-shell steps only; machine-learned potential)

**N#CC1CO1.[Br-]**
* N#CC([O-])CBr, activation energy 16.9 ± 0.4 kcal/mol
* N#CC(Br)C[O-], activation energy 20.6 ± 0.5 kcal/mol
* N#C[CH-]COBr, activation energy 52.6 ± 0.4 kcal/mol
* CC(=O)C#N.[Br-], activation energy 53.3 ± 2.0 kcal/mol
* BrC1CO1.[C-]#N, activation energy 59.5 ± 0.5 kcal/mol  (substitution at carbon)
* C=CC#N.[O-]Br, activation energy 62.6 ± 0.4 kcal/mol

* * *

**[Br-].c1csc(C2CO2)c1**
* CC(=O)c1cccs1.[Br-], activation energy 63.1 ± 2.1 kcal/mol
* BrOC[CH-]c1cccs1, activation energy 64.1 ± 0.6 kcal/mol